Lowest calculated barriers found (gas phase, no zero-point energy; reactants and products apart; closed-shell steps only)

From CC/C(=N\CF)N(C)CC

| product | barrier (kJ/mol) | reaction energy (kJ/mol) |
|---|---|---|
| C=C.CC/C(=N/C)NCF | 246 ± 3 | 77 ± 3 |
| C.C=C(/N=C/F)N(C)CC | 358 ± 3 | 85 ± 3 |
| C/C=N/C.CC[C]NCF | 370 ± 3 | 238 ± 3 |
| C=NCC.CC/C=N/CF | 392 ± 3 | 99 ± 3 |

From C[C@H]1C[C@@]1(C)P.O=C=C1CCS1

| product | barrier (kJ/mol) | reaction energy (kJ/mol) |
|---|---|---|
| C[C@@]1(P)C[C@@H]1C[C@@]1(C=O)CCS1 | 196 ± 9 | -139 ± 4 |

From COCC/C=C(/C)N

| product | barrier (kJ/mol) | reaction energy (kJ/mol) |
|---|---|---|
| COCCCC(C)=N | 296 ± 2 | -3 ± 2 |
| C=CC(C)=N.COC | 306 ± 2 | 99 ± 2 |

From C[C@]12C[C@@]1(C)OO2

| product | barrier (kJ/mol) | reaction energy (kJ/mol) |
|---|---|---|
| CC(=O)CC(C)=O | 89 ± 11 | -432 ± 1 |

From N/C([SiH3])=C(/O)F

| product | barrier (kJ/mol) | reaction energy (kJ/mol) |
|---|---|---|
| F.NC([SiH3])=C=O | 197 ± 2 | 38 ± 2 |

From CCc1nsoso1.N=C=CCCO

| product | barrier (kJ/mol) | reaction energy (kJ/mol) |
|---|---|---|
| CC[C@]1([C@H](C#N)CCO)NSOSO1 | 106 ± 4 | -155 ± 4 |

From OC1SCSN1CCl

| product | barrier (kJ/mol) | reaction energy (kJ/mol) |
|---|---|---|
| O=CN(CCl)SCS | 142 ± 2 | -9 ± 2 |
| O=CSCSNCCl | 199 ± 2 | 1 ± 2 |
| OC(NCCl)SC=S | 298 ± 2 | 29 ± 2 |

From C/C=C(\C=N)C(S)=C=O

| product | barrier (kJ/mol) | reaction energy (kJ/mol) |
|---|---|---|
| CC1C(=O)C(S)=C1C=N | 133 ± 3 | -5 ± 3 |
| CC/C(C=N)=C1\SC1=O | 173 ± 3 | 18 ± 3 |
| C/C=C(C#[NH+])/C(S)=C/[O-] | 212 ± 3 | 200 ± 9 |
| C/C=C(\C=N)C(=S)C=O | 256 ± 9 | 16 ± 3 |